Computed reactions, easiest found (gas phase, no zero-point energy; products apart; ±0.6 kcal/mol)

Reactions of CN(C=N)C(C)(C)F

| product | barrier (kcal/mol) | reaction energy (kcal/mol) |
|---|---|---|
| C=C(C)N(C)C=N.F | 43.7 | 17.1 |
| C#N.CNC(C)(C)F | 64.9 | 12.0 |
| C/N=C\N.C=C(C)F | 65.4 | 25.1 |
| C/N=C/NC(C)(C)F | 77.2 | 0.0 |
| CC(C)=NC=N.CF | 95.8 | 25.2 |
| CN1C=NCC1(C)F.[H][H] | 113.8 | 20.9 |